Computed reactions, easiest found (gas phase, electronic energies; products apart; machine-learned potential, ±2 kJ/mol)

O=C(F)OC1BN1

| product | reaction energy (kJ/mol) | barrier (kJ/mol) | kind |
|---|---|---|---|
| O=C(F)O[BH-]1C=[NH+]1 | -71 | 3 | [2,3] sigmatropic shift |
| B1C=N1.O=C(O)F | 81 | 119 |  |
| O=CBNC(=O)F | -119 | 173 |  |
| BC(=N)OC(=O)F | 62 | 260 |  |

FOC1[N+]#CC[SiH-]1

| product | reaction energy (kJ/mol) | barrier (kJ/mol) | kind |
|---|---|---|---|
| FC1[N+]#CC[SiH-]O1 | -506 | 9 |  |